Easiest reactions found, calculated (electronic energies, gas phase; reactants and products apart; closed-shell steps only)

reaction, barrier, reaction energy (kcal/mol)
Nc1ccccc1.S=C=S -> N[C@]12C=C[C@H](C=C1)C(=S)S2 | 37.4 ± 0.8 | 28.9 ± 0.8
Nc1ccccc1.S=C=S -> NC1=C[C@@H]2C=C[C@H]1SC2=S | 45.4 ± 0.7 | 26.4 ± 0.7
Nc1ccccc1.S=C=S -> N=C1C=CC=CC1C(=S)S | 53.8 ± 0.7 | 32.0 ± 0.7
Nc1ccccc1.S=C=S -> N=C1C=CC=CC1SC=S | 58.2 ± 0.7 | 33.7 ± 0.7
FB(F)F.S=C=S -> FB(F)SC(F)=S | 50.2 ± 0.5 | 40.8 ± 0.5
FB(F)F.S=C=S -> FSC(=S)B(F)F | 84.5 ± 0.5 | 63.0 ± 0.5
CBC.S=C=S -> CB(C)SC=S | 17.9 ± 0.4 | -20.4 ± 0.4
CBC.S=C=S -> CB(C)C(=S)S | 33.4 ± 0.5 | -8.0 ± 0.4
CBC.S=C=S -> CBSC(C)=S | 38.7 ± 0.4 | -13.3 ± 0.4
CBC.S=C=S -> C/[S+]=C1/S[BH-]1C | 52.7 ± 0.4 | 1.1 ± 0.4
CCO.S=C=S -> CCOC(=S)S | 40.1 ± 0.4 | 0.5 ± 0.4
CCO.S=C=S -> CCSC(O)=S | 66.8 ± 0.4 | -7.3 ± 0.4
C=[O+][O-].S=C=S -> S=C1OOCS1 | 5.2 ± 0.4 | -39.6 ± 0.4
C=[O+][O-].S=C=S -> S=C1COOS1 | 13.2 ± 0.5 | -25.8 ± 0.4
C#[N+][O-].S=C=S -> S=c1oncs1 | 20.5 ± 0.4 | -27.1 ± 0.4
C#[N+][O-].S=C=S -> S=c1cnos1 | 23.4 ± 0.5 | -15.3 ± 0.5
C#[N+][O-].S=C=S -> C#N.[O-]SC#[S+] | 56.3 ± 0.5 | 1.2 ± 0.4
C#[N+][O-].S=C=S -> S=C=S.[C-]#[N+]O | 71.5 ± 0.5 | 14.7 ± 0.4
S=C=S.[N-]=[N+]=N -> S=c1[nH]nns1 | 27.8 ± 0.5 | -10.5 ± 0.5
S=C=S.[N-]=[N+]=N -> S=c1nn[nH]s1 | 38.4 ± 0.4 | 5.0 ± 0.5
S=C=S.[N-]=[N+]=N -> [N-]=[N+]=NC(=S)S | 44.4 ± 0.5 | 4.1 ± 0.4
S=C=S.[N-]=[N+]=N -> [N-]=[N+]=NSC=S | 53.2 ± 0.5 | 23.2 ± 0.4
Br.S=C=S -> S=C(S)Br | 39.1 ± 0.3 | 11.4 ± 0.4
Br.S=C=S -> S=CSBr | 70.2 ± 0.3 | 11.8 ± 0.4
C#N.S=C=S -> S=C1N=CS1 | 61.3 ± 0.4 | 24.1 ± 0.4
C#N.S=C=S -> N#CC(=S)S | 74.9 ± 0.4 | 7.5 ± 0.3
F.S=C=S -> FC(=S)S | 53.3 ± 0.3 | 15.9 ± 0.3
F.S=C=S -> FSC=S | 84.0 ± 0.4 | 31.2 ± 0.3
S.S=C=S -> S=C(S)S | 46.6 ± 0.3 | 5.8 ± 0.3
S.S=C=S -> S=CSS | 71.4 ± 2.0 | 7.4 ± 0.3
NO.S=C=S -> O[NH2+]C(=S)[S-] | 10.9 ± 0.4 | 8.6 ± 0.4
NO.S=C=S -> NOC(=S)S | 42.3 ± 0.4 | 3.6 ± 0.3
NO.S=C=S -> NS[C]SO | 52.7 ± 2.0 | 4.3 ± 0.4
NO.S=C=S -> ONSC=S | 65.9 ± 2.0 | 17.2 ± 0.3